Lowest calculated barriers found (gas phase, electronic energies; reactants and products apart; closed-shell steps only)

From C=C(CN)C(C)=N
→ CC1=C(CN)CN1: Ea = 242 ± 2 kJ/mol   ΔE 86 ± 2 kJ/mol  (ring closure (ring of 4))
→ C=C(N)C(=C)CN: Ea = 276 ± 2 kJ/mol   ΔE 20 ± 2 kJ/mol  ([1,3] hydrogen shift)
→ C.C=C(C#N)CN: Ea = 429 ± 2 kJ/mol   ΔE 27 ± 2 kJ/mol  (loss of methane)
→ C=CCN.CC#N: Ea = 447 ± 2 kJ/mol   ΔE 44 ± 2 kJ/mol


From C[C@H](Br)[Si@@](C)(O)CN
→ Br.C=C[Si](C)(O)CN: Ea = 206 ± 2 kJ/mol   ΔE 96 ± 2 kJ/mol  (loss of hydrogen bromide)
→ C[NH2+][Si@](C)([O-])[C@H](C)Br: Ea = 283 ± 2 kJ/mol   ΔE 24 ± 2 kJ/mol
→ CCBr.C[Si]1([O-])C[NH2+]1: Ea = 291 ± 2 kJ/mol   ΔE 165 ± 2 kJ/mol
→ C.C[C@H](Br)[Si@]1([O-])C[NH2+]1: Ea = 295 ± 2 kJ/mol   ΔE 154 ± 2 kJ/mol  (loss of methane)
→ CCBr.C[Si](=O)CN: Ea = 301 ± 2 kJ/mol   ΔE 181 ± 2 kJ/mol
→ CC[Br+][Si](C)([O-])CN: Ea = 308 ± 2 kJ/mol   ΔE 139 ± 2 kJ/mol
→ C=[Si](O)CN.CCBr: Ea = 414 ± 2 kJ/mol   ΔE 239 ± 2 kJ/mol


From CNC1(C)NCCNO1
→ CC1=NCCNO1.CN: Ea = 241 ± 3 kJ/mol   ΔE 36 ± 3 kJ/mol  (loss of methylamine)
→ CNC1(C)N[CH-]C[NH2+]O1: Ea = 309 ± 3 kJ/mol   ΔE 277 ± 3 kJ/mol  (hydrogen shift)
→ CN[C@]1(C)NC[C@@H](N)O1: Ea = 341 ± 3 kJ/mol   ΔE -163 ± 3 kJ/mol


From O=C=C1C[C@H]2O[C@@]12O
→ O=C=C1CC(O)C1=O: Ea = 78 ± 2 kJ/mol   ΔE -140 ± 1 kJ/mol
→ O=C1OC1CC#CO: Ea = 149 ± 2 kJ/mol   ΔE 21 ± 1 kJ/mol


From CC(CS)COOCS
→ CC(CO)CS.O=CS: Ea = 179 ± 9 kJ/mol   ΔE -219 ± 3 kJ/mol
→ C=S.CC(CS)COO: Ea = 196 ± 3 kJ/mol   ΔE 101 ± 3 kJ/mol
→ CC(CS)COCOS: Ea = 204 ± 3 kJ/mol   ΔE -155 ± 3 kJ/mol


From FCC#CNS.N#CN1NO1
→ N=C(C(=C=NS)CF)N1NO1: Ea = 77 ± 3 kJ/mol   ΔE -185 ± 3 kJ/mol  (addition)
→ N=C(C(=C=CF)NS)N1NO1: Ea = 133 ± 3 kJ/mol   ΔE -142 ± 3 kJ/mol  (addition)
→ FCC(=C=NS)/N=C/N1NO1: Ea = 134 ± 3 kJ/mol   ΔE -134 ± 3 kJ/mol  (addition)